Loss of nitrogen, calculated (gas phase, electronic energies; products apart; ±0.03 eV)

reaction energy, barrier in eV
C=CC(N)(N=N)C(C)=S>>C=C/C([NH3+])=C(\C)[S-].N#N  -1.93  0.14
C=CC(N)(N=N)C(C)=S>>C=C/C(N)=C(\C)S.N#N  -2.46  0.25
C=CC(N)(N=N)C(C)=S>>C/C=C(\N)C(C)=S.N#N  -2.75  0.40
CO[C@@H](C)O[C@H](N)N=N>>COC(C)O[CH-][NH3+].N#N  0.32  1.23